[4+2] cycloaddition, calculated (gas phase, electronic energies; relative to separate molecules; closed-shell steps only; machine-learned potential, ±0.8 kcal/mol)

(reaction energy, barrier; kcal/mol)
C#N.Fc1ccccn1 | FC1=N[C@@H]2C=C[C@H]1N=C2 | 18.0 | 41.5
C=CC(=C)C.COc1ccccn1 | C=C(C)[C@@H]1C[C@@H]2C=CN1C(OC)=C2 | 25.4 | 47.9
C=P.FC(F)(F)c1ccccn1 | FC(F)(F)C1=N[C@@H]2C=C[C@H]1CP2 | -13.0 | 15.5
[SiH3]c1ccccn1.c1cc[nH]c1 | [SiH3]C1=C[C@@H]2C=CN1[C@H]1C=CN[C@@H]21 | 32.3 | 49.0
NCc1ccccn1.c1cc[nH]c1 | NC[C@@]12C=C[C@@H](C=N1)[C@H]1NC=C[C@H]12 | 17.9 | 44.1
C=P.CCc1ccccn1 | CC[C@@]12C=C[C@@H](C=N1)PC2 | -13.5 | 15.9
CC(=O)O.Oc1ccccn1 | C[C@@]1(O)O[C@@H]2C=C[C@@]1(O)N=C2 | 41.2 | 61.2
C=CC=C.Fc1ccccn1 | FC1=C[C@@H]2CC=CC[C@@H]2C=N1 | -7.5 | 38.2
CC(=O)Oc1ccccn1.c1ccoc1 | CC(=O)O[C@@]12C=C[C@@H](C=N1)[C@H]1OC=C[C@H]12 | 8.2 | 37.4
C#Cc1ccccn1.C#N | C1=CC=NC2C=CC=NC=12 | 26.9 | 38.1